Lowest calculated barriers found (electronic energies, gas phase; reactants and products apart; closed-shell steps only; from a machine-learned potential)

reaction, barrier, reaction energy (eV)
COPN.C[C@H]1N[C@H]2N[C@H]21>>COP(N)[C@@H]1NC[C@@H](C)N1,1.84 ± 0.04,-2.60 ± 0.03
CC(P)COC#CCO>>C=C(C)P.O=C=CCO,1.44 ± 0.03,-0.78 ± 0.03
CC(P)COC#CCO>>CC1COC=C(CO)P1,1.93 ± 0.09,-2.10 ± 0.03
CC(P)COC#CCO>>CC(P)CC(=C=O)CO,2.44 ± 0.03,-1.75 ± 0.03
CC(P)COC#CCO>>C=C(C)P.OC#CCO,2.67 ± 0.03,0.60 ± 0.03
CC(P)COC#CCO>>OC[C@H]1[C]OC[C@@H](P)C1,2.84 ± 0.03,0.12 ± 0.03
CC(P)COC#CCO>>C#COCC(C)P.C=O,3.39 ± 0.03,0.84 ± 0.03
CCN(O)C(C)ONO>>CCN(O)C(C)O.N=O,1.94 ± 0.03,0.06 ± 0.03
CCN(O)C(C)ONO>>CC/N=C(/C)ONO.O,2.75 ± 0.03,-1.16 ± 0.03
CCN(O)C(C)ONO>>C=C.CC(NO)ONO,3.43 ± 0.03,1.02 ± 0.03
CCN(O)C(C)ONO>>CC/N=C(\C)ONO.O,3.44 ± 0.03,-1.31 ± 0.03